Calculated relative energies of isomers, kJ/mol (gas phase, electronic energies; best shapes found; machine-learned potential, ±2 kJ/mol)

isomer,energy
CC[C@@]1(CCl)S[C@@H]1C=O,0
CC[C@@]1(CCl)S[C@H]1C=O,0
CC/C(=C\Cl)C(S)C=O,28
CCC(=C\Cl)/C(S)=C\O,33
CC/C(=C\Cl)[C@@H]1S[C@@H]1O,40
C/C=C1/[C@@H](S)[C@@H](O)[C@H]1Cl,63
C/C=C1/[C@@H](S)[C@H](O)[C@@H]1Cl,65

---

isomer,energy
O=C(CC(F)F)NO,0
O/N=C(/O)CC(F)F,24
ON/C(O)=C\C(F)F,96

---

isomer,energy
N=C1CCC(=O)N1O,0
N#CCCC(=O)NO,30
N#CCC/C(O)=N/O,36
N#CC/C=C(/O)NO,129

---

isomer,energy
CCC(=O)[C@@H]1C(=S)[C@H]1C,0
CCC(=O)SC1=CC1C,60
C/C=C\[C]SC(=O)CC,125

---

isomer,energy
NCC(=O)NO,0
NC/C(O)=N\O,35
NCC1(O)NO1,89
N/C=C(/O)NO,93
ONC1(O)CN1,141

---

isomer,energy
CCC(=O)SB(C)C,0
CB(S)CCC(C)=O,8
CB(C)CCC(=O)S,84
CB(C)CCC(O)=S,87